Calculated reaction path (gas phase, no zero-point energy; ±3 kJ/mol)

N/C=C1/CNC=C(S)C(=O)O1 → C=C1OC(=O)[C@@](S)(C=N)[C@@H]1N ([3,3] sigmatropic shift)

Start (Å)
N -1.3 2.5 -1.0
C -1.3 1.1 -1.2
C -1.1 0.2 -0.3
C -1.2 -1.2 -0.4
N 0.1 -1.9 -0.4
C 1.2 -1.4 0.1
C 1.5 -0.3 0.8
S 3.2 0.0 1.1
C 0.6 0.7 1.4
O 0.9 1.4 2.4
O -0.7 0.7 1.0
H -1.0 3.1 -1.8
H -0.8 2.8 -0.2
H -1.6 0.8 -2.2
H -1.8 -1.6 0.4
H -1.7 -1.5 -1.3
H 0.1 -2.8 -0.8
H 2.1 -2.1 -0.1
H 3.1 0.2 2.4

Saddle point (Å), 164 kJ/mol above the start
N -0.2 2.2 -0.9
C -0.5 0.9 -1.0
C -1.3 0.2 -0.2
C -1.9 -1.0 -0.5
N -0.1 -2.2 0.3
C 0.9 -1.4 0.0
C 1.0 -0.1 0.5
S 2.6 0.8 0.2
C 0.2 0.5 1.5
O 0.5 1.0 2.6
O -1.2 0.6 1.2
H 0.6 2.6 -1.3
H -0.3 2.6 0.1
H -0.3 0.5 -2.0
H -2.4 -1.5 0.3
H -2.0 -1.3 -1.5
H -0.1 -3.0 -0.2
H 1.7 -1.8 -0.6
H 2.8 1.1 1.5

Product (Å), 4 kJ/mol from the start
N -0.2 1.9 -1.2
C -0.1 0.5 -0.8
C -1.4 0.1 -0.1
C -2.6 -0.2 -0.6
N 0.7 -2.2 0.9
C 1.2 -1.4 0.1
C 0.9 0.1 0.3
S 2.4 1.0 0.2
C 0.1 0.3 1.5
O 0.5 0.5 2.6
O -1.2 0.3 1.2
H 0.7 2.2 -1.6
H -0.3 2.5 -0.4
H -0.0 -0.1 -1.7
H -3.4 -0.4 -0.0
H -2.7 -0.3 -1.7
H 1.0 -3.2 0.7
H 1.8 -1.6 -0.7
H 2.7 0.8 1.5

Bond lengths, start to saddle to product (Å; atoms in order): C4–N5 1.45, 2.21, 4.18; C2–C7 3.73, 2.40, 1.56


CN[C@]1(F)CC[Si@]1(C)Br → C/N=C1/CC[Si]1(C)Br.F (loss of hydrogen fluoride)

Start (Å)
C 1.9 1.8 0.4
N 0.4 1.8 0.3
C -0.2 0.7 -0.2
F 0.1 0.6 -1.6
C -1.8 0.7 -0.2
C -2.0 -0.9 -0.1
Si -0.2 -1.1 0.4
C 0.9 -2.3 -0.3
Br -0.1 -1.1 2.6
H 2.1 0.9 1.0
H 2.3 1.7 -0.6
H 2.3 2.6 0.9
H 0.1 2.7 -0.1
H -2.1 1.1 0.8
H -2.2 1.2 -1.0
H -2.2 -1.2 -1.2
H -2.8 -1.2 0.5
H 1.9 -2.2 0.1
H 0.6 -3.3 -0.1
H 0.9 -2.2 -1.4

Saddle point (Å), 144 kJ/mol above the start
C 1.9 1.5 -0.1
N 0.5 1.6 -0.1
C -0.3 0.8 0.5
F -0.2 0.6 -2.1
C -1.8 0.8 0.3
C -2.0 -0.8 0.1
Si -0.3 -1.0 0.8
C 1.0 -2.0 -0.1
Br -0.3 -1.5 3.0
H 2.2 0.8 0.7
H 2.2 1.0 -1.1
H 2.4 2.4 0.0
H 0.1 2.1 -0.9
H -2.3 1.1 1.2
H -2.1 1.4 -0.6
H -1.9 -1.0 -1.0
H -2.8 -1.2 0.5
H 2.0 -1.9 0.4
H 0.8 -3.0 -0.1
H 1.0 -1.6 -1.1

Product (Å), -7 kJ/mol from the start
C 1.9 1.5 -0.0
N 0.5 1.6 -0.2
C -0.2 0.6 0.1
F -0.7 3.6 -1.4
C -1.7 0.5 -0.1
C -1.9 -1.0 0.0
Si -0.2 -1.2 0.7
C 1.0 -2.4 0.0
Br -0.1 -1.3 2.9
H 2.2 0.6 0.5
H 2.5 1.6 -1.0
H 2.2 2.3 0.6
H -0.2 2.9 -1.0
H -2.2 1.0 0.7
H -2.1 1.0 -1.0
H -2.0 -1.5 -1.0
H -2.8 -1.4 0.6
H 2.0 -2.3 0.5
H 0.7 -3.4 0.3
H 1.1 -2.3 -1.0

Changing bonds at start, saddle and product (Å; atoms numbered as listed): N2–H13 1.01, 1.03, 1.67; C3–F4 1.46, 2.55, 3.36; F4–H13 2.64, 1.90, 0.95


CCC1C=NC(C)=CC1 → CCC1=CN=C(C)CC1 ([1,5] hydrogen shift)

Start (Å)
C 2.1 1.9 -0.4
C 2.0 0.5 -1.0
C 0.7 -0.2 -0.6
C -0.6 0.5 -1.1
N -1.7 0.3 -0.6
C -1.8 -0.7 0.5
C -3.2 -1.2 0.7
C -0.8 -1.0 1.2
C 0.6 -0.5 0.9
H 3.0 2.4 -0.9
H 1.3 2.5 -0.6
H 2.3 1.9 0.6
H 2.8 -0.1 -0.8
H 1.9 0.6 -2.1
H 0.7 -1.2 -1.1
H -0.5 1.2 -1.9
H -3.2 -1.9 1.5
H -3.9 -0.4 0.9
H -3.6 -1.7 -0.2
H -0.9 -1.7 2.1
H 0.7 0.5 1.5
H 1.4 -1.1 1.3

Saddle point (Å), 177 kJ/mol above the start
C 2.5 1.8 -0.5
C 1.9 0.4 -1.0
C 0.6 0.1 -0.4
C -0.6 0.6 -1.0
N -1.8 0.3 -0.6
C -1.9 -0.6 0.4
C -3.2 -1.3 0.6
C -0.7 -1.1 1.0
C 0.5 -0.1 1.1
H 3.5 2.0 -0.9
H 1.8 2.6 -0.8
H 2.6 1.7 0.6
H 2.6 -0.4 -0.8
H 1.8 0.5 -2.1
H 0.1 -1.2 -0.3
H -0.6 1.1 -2.0
H -3.1 -2.0 1.4
H -3.9 -0.5 0.8
H -3.5 -1.8 -0.3
H -0.7 -1.9 1.7
H 0.2 0.8 1.7
H 1.4 -0.6 1.5

Product (Å), -18 kJ/mol from the start
C 2.5 1.8 -0.1
C 1.9 0.8 -1.0
C 0.6 0.3 -0.6
C -0.5 0.5 -1.3
N -1.8 0.2 -0.8
C -1.9 -0.7 0.1
C -3.2 -1.1 0.6
C -0.7 -1.4 0.7
C 0.5 -0.4 0.7
H 3.5 2.2 -0.4
H 1.9 2.7 0.0
H 2.7 1.4 0.9
H 2.6 -0.0 -1.1
H 1.8 1.3 -2.0
H -0.4 -2.2 0.0
H -0.5 1.1 -2.2
H -3.3 -0.9 1.7
H -4.0 -0.6 0.1
H -3.4 -2.2 0.5
H -0.9 -1.8 1.6
H 0.4 0.3 1.5
H 1.4 -0.9 0.9

Bond lengths, start to saddle to product (Å; atoms in order): C3–H15 1.10, 1.47, 2.80; C8–H15 2.72, 1.48, 1.10